Isomers by computed energy, kJ/mol (gas phase, no zero-point energy; best shapes found)

| isomer | energy |
|---|---|
| CCC1(O)OC=CN=C1C | 0 |
| CCC1=C(C)N(O)C=CO1 | 193 ± 3 |
| C/C=C1\OC[C@H]2N(O)[C@@]12C | 229 ± 3 |

| isomer | energy |
|---|---|
| O=C=CC#C/N=C1/CC1=O | 0 |
| O=C=C=C=C=NC1CC1=O | 33 ± 9 |
| O=CC1=C=C1/N=C1/CC1=O | 173 ± 9 |